Calculated reactions, lowest barriers found (gas phase, no zero-point energy; reactants and products apart; closed-shell steps only)

Reactant: C/C=C(/NC)C1CC1
Product: C=CC/C(=C\C)NC
Barrier: 67.1 ± 2.1 kcal/mol
Reaction energy: -6.2 ± 0.6 kcal/mol

Reactant: C/C=C(/NC)C1CC1
Product: C1CC1.CC#CNC
Barrier: 118.2 ± 2.1 kcal/mol
Reaction energy: 42.0 ± 0.6 kcal/mol


Reactant: C[C@H]1CCCC[C@@]1(C)O
Product: CC1=CCCCC1C.O
Barrier: 70.0 ± 0.4 kcal/mol
Reaction energy: 14.0 ± 0.4 kcal/mol

Reactant: C[C@H]1CCCC[C@@]1(C)O
Product: CCCCC(C)C(C)=O
Barrier: 85.7 ± 0.4 kcal/mol
Reaction energy: 7.7 ± 0.4 kcal/mol

Reactant: C[C@H]1CCCC[C@@]1(C)O
Product: CCCCCCC(C)=O
Barrier: 91.9 ± 0.4 kcal/mol
Reaction energy: 9.8 ± 0.4 kcal/mol

Reactant: C[C@H]1CCCC[C@@]1(C)O
Product: C.CC1CCCCC1=O
Barrier: 92.0 ± 0.4 kcal/mol
Reaction energy: 7.9 ± 0.4 kcal/mol

Reactant: C[C@H]1CCCC[C@@]1(C)O
Product: CCCC/C(C)=C(/C)O
Barrier: 96.2 ± 2.0 kcal/mol
Reaction energy: 18.6 ± 0.4 kcal/mol

Reactant: C[C@H]1CCCC[C@@]1(C)O
Product: C=C(O)CCCCCC
Barrier: 113.0 ± 0.4 kcal/mol
Reaction energy: 20.5 ± 0.4 kcal/mol


Reactant: C=C1CCCC1(C)SC
Product: C=S.CC1=C(C)CCC1
Barrier: 39.3 ± 0.6 kcal/mol
Reaction energy: 24.0 ± 0.7 kcal/mol

Reactant: C=C1CCCC1(C)SC
Product: CSCC1=C(C)CCC1
Barrier: 48.5 ± 0.7 kcal/mol
Reaction energy: -1.1 ± 0.6 kcal/mol

Reactant: C=C1CCCC1(C)SC
Product: CS[C@]12CCC[C@@]1(C)C2
Barrier: 82.3 ± 0.7 kcal/mol
Reaction energy: 4.1 ± 0.6 kcal/mol

Reactant: C=C1CCCC1(C)SC
Product: C=CC(C)(SC)C(=C)C
Barrier: 88.0 ± 2.1 kcal/mol
Reaction energy: 19.3 ± 0.6 kcal/mol


Reactant: [BH3-][O+]=C=CNC(C)=O
Product: B.C=C(O)NC=C=O
Barrier: 69.4 ± 0.6 kcal/mol
Reaction energy: 30.0 ± 0.6 kcal/mol

Reactant: [BH3-][O+]=C=CNC(C)=O
Product: B.C/C(O)=N/C=C=O
Barrier: 83.8 ± 0.6 kcal/mol
Reaction energy: 15.4 ± 0.6 kcal/mol


Reactant: CCC/C(C)=C(\O)S
Product: CCCC(C)=C=S.O
Barrier: 43.3 ± 0.6 kcal/mol
Reaction energy: 15.5 ± 0.6 kcal/mol

Reactant: CCC/C(C)=C(\O)S
Product: CCCC(C)C(O)=S
Barrier: 45.1 ± 0.6 kcal/mol
Reaction energy: -13.8 ± 0.6 kcal/mol

Reactant: CCC/C(C)=C(\O)S
Product: CCCC(C)=C=O.S
Barrier: 51.8 ± 0.6 kcal/mol
Reaction energy: 15.5 ± 0.6 kcal/mol

Reactant: CCC/C(C)=C(\O)S
Product: CCCC(C)C(=O)S
Barrier: 59.5 ± 0.6 kcal/mol
Reaction energy: -16.3 ± 0.6 kcal/mol

Reactant: CCC/C(C)=C(\O)S
Product: C=C(C)C(=O)S.CC
Barrier: 62.7 ± 0.6 kcal/mol
Reaction energy: 4.5 ± 0.6 kcal/mol

Reactant: CCC/C(C)=C(\O)S
Product: C=C.C=C(C)C(O)S
Barrier: 63.2 ± 0.6 kcal/mol
Reaction energy: 29.2 ± 0.6 kcal/mol


Reactant: C=C1C(=O)CC(Cl)=C1F
Product: C=C(Cl)/C(F)=C1/CC1=O
Barrier: 71.7 ± 0.7 kcal/mol
Reaction energy: 51.0 ± 0.6 kcal/mol

Reactant: C=C1C(=O)CC(Cl)=C1F
Product: C=C=C(F)/C(Cl)=C\C=O
Barrier: 73.8 ± 2.1 kcal/mol
Reaction energy: 41.4 ± 0.6 kcal/mol

Reactant: C=C1C(=O)CC(Cl)=C1F
Product: C=C1C(O)=CC(Cl)=C1F
Barrier: 78.0 ± 0.7 kcal/mol
Reaction energy: 13.9 ± 0.6 kcal/mol

Reactant: C=C1C(=O)CC(Cl)=C1F
Product: CC1=C(F)C(Cl)=CC1=O
Barrier: 82.1 ± 0.7 kcal/mol
Reaction energy: 3.2 ± 0.6 kcal/mol

Reactant: C=C1C(=O)CC(Cl)=C1F
Product: C=C1C(=O)C=C=C1F.Cl
Barrier: 108.6 ± 2.1 kcal/mol
Reaction energy: 75.7 ± 0.7 kcal/mol


Reactant: CC(C)/C=C/P.O=C=CSC=S
Product: CC(C)[C@H](C=P)[C@H](S)SC=C=O
Barrier: 18.7 ± 0.8 kcal/mol
Reaction energy: -17.0 ± 0.8 kcal/mol

Reactant: CC(C)/C=C/P.O=C=CSC=S
Product: CC(C)[C@H](C=P)[C@@H](S)SC=C=O
Barrier: 20.0 ± 0.8 kcal/mol
Reaction energy: -18.1 ± 0.8 kcal/mol

Reactant: CC(C)/C=C/P.O=C=CSC=S
Product: CC(C)C(C=P)C(=O)CSC=S
Barrier: 36.3 ± 0.8 kcal/mol
Reaction energy: -30.0 ± 0.8 kcal/mol


Reactant: CC/C(N)=C(\C)OC=S
Product: CCC1=C(C)OC([S-])[NH2+]1
Barrier: 20.3 ± 0.6 kcal/mol
Reaction energy: 16.4 ± 0.6 kcal/mol

Reactant: CC/C(N)=C(\C)OC=S
Product: C=C=C(N)CC.O=CS
Barrier: 54.8 ± 0.6 kcal/mol
Reaction energy: 29.3 ± 0.6 kcal/mol


Reactant: C=C(C)C[C@](C)(Cl)[C@H](O)F
Product: C=C(C)CC(=C)C(O)F.Cl
Barrier: 52.2 ± 0.7 kcal/mol
Reaction energy: 20.3 ± 0.7 kcal/mol

Reactant: C=C(C)C[C@](C)(Cl)[C@H](O)F
Product: C[C@H]1CO[C@H](F)[C@@](C)(Cl)C1
Barrier: 73.6 ± 0.7 kcal/mol
Reaction energy: -9.3 ± 0.7 kcal/mol

Reactant: C=C(C)C[C@](C)(Cl)[C@H](O)F
Product: C=C(C)CC(C)Cl.O=CF
Barrier: 91.1 ± 0.7 kcal/mol
Reaction energy: 8.7 ± 0.7 kcal/mol

Reactant: C=C(C)C[C@](C)(Cl)[C@H](O)F
Product: C#CC.CC(C)(Cl)C(O)F
Barrier: 130.8 ± 0.7 kcal/mol
Reaction energy: 34.9 ± 0.7 kcal/mol


Reactant: C/C(=C1\CN1)C(C)Cl
Product: C/C=C(/C)C1=NC1.Cl
Barrier: 28.7 ± 0.6 kcal/mol
Reaction energy: 10.8 ± 0.6 kcal/mol

Reactant: C/C(=C1\CN1)C(C)Cl
Product: C=C/C(C)=C1/CN1.Cl
Barrier: 47.8 ± 0.6 kcal/mol
Reaction energy: 17.4 ± 0.6 kcal/mol

Reactant: C/C(=C1\CN1)C(C)Cl
Product: C.C/C(=C\Cl)C1=NC1
Barrier: 75.6 ± 0.6 kcal/mol
Reaction energy: 14.5 ± 0.6 kcal/mol


Reactant: N#C/C=C1/[C@H](F)[C@@H]1O
Product: N#C[C@H]1/C(=C/F)[C@@H]1O
Barrier: 22.7 ± 2.1 kcal/mol
Reaction energy: -3.8 ± 0.6 kcal/mol


Reactant: CNO/C(C)=C\C(C)NC
Product: C=N.CNC(C)CC(C)=O
Barrier: 28.6 ± 0.8 kcal/mol
Reaction energy: -32.4 ± 0.7 kcal/mol

Reactant: CNO/C(C)=C\C(C)NC
Product: C=N.CNC(C)/C=C(/C)O
Barrier: 56.5 ± 0.8 kcal/mol
Reaction energy: -26.1 ± 0.7 kcal/mol